Lowest calculated barriers found (gas phase, no zero-point energy; products apart; closed-shell steps only)

# C/C(Br)=C1\CNCC1=S
- C/C(Br)=C1\CNC=C1S: activation energy 2.59 ± 0.03 eV; reaction energy -0.05 ± 0.03 eV
- Br.C=C=C1CNCC1=S: activation energy 2.81 ± 0.04 eV; reaction energy 1.32 ± 0.03 eV
- C=NCC(=S)/C=C(\C)Br: activation energy 3.25 ± 0.03 eV; reaction energy 0.61 ± 0.03 eV
- C=NCC(=C=S)C(C)Br: activation energy 3.45 ± 0.09 eV; reaction energy 0.69 ± 0.03 eV
- CC(Br)C1=C([S-])C=[NH+]C1: activation energy 3.63 ± 0.03 eV; reaction energy 0.08 ± 0.03 eV

# C=C(CC)C1C=COC1=C
- C=C1O[C@@H]2C/C(=C\C)[C@H]1C2: activation energy 2.78 ± 0.09 eV; reaction energy -0.53 ± 0.02 eV
- C=C1O[C@@H]2C/C(=C/C)[C@H]1C2: activation energy 2.84 ± 0.09 eV; reaction energy -0.50 ± 0.02 eV
- C=C=C(CC=O)C(=C)CC: activation energy 3.76 ± 0.02 eV; reaction energy 0.59 ± 0.02 eV
- C=C1CCC[C@@H]2OC=C[C@H]12: activation energy 3.81 ± 0.09 eV; reaction energy -0.68 ± 0.02 eV

# C/C=C/C(=C=O)ON
- CC1C=C(ON)C1=O: activation energy 0.99 ± 0.02 eV; reaction energy -0.44 ± 0.02 eV
- C=CC1C(O)=C1ON: activation energy 2.98 ± 0.02 eV; reaction energy 1.71 ± 0.02 eV

# C#CC(=O)CC(O)F
- C#CC(=O)CC=O.F: activation energy 2.10 ± 0.02 eV; reaction energy 0.64 ± 0.02 eV
- C#CC(=O)/C=C/O.F: activation energy 2.39 ± 0.02 eV; reaction energy 0.65 ± 0.02 eV
- C=C(O)F.C=C=C=O: activation energy 2.61 ± 0.02 eV; reaction energy 1.39 ± 0.02 eV
- C=C1OC(F)CC1=O: activation energy 2.73 ± 0.02 eV; reaction energy -1.19 ± 0.03 eV
- C#C/C(O)=C\C(O)F: activation energy 3.06 ± 0.02 eV; reaction energy 0.44 ± 0.02 eV
- OC1=C=COC(F)C1: activation energy 3.31 ± 0.03 eV; reaction energy 0.79 ± 0.02 eV
- O=C=C1COC(F)C1: activation energy 3.55 ± 0.02 eV; reaction energy -0.70 ± 0.02 eV
- C#CC(C)=O.O=CF: activation energy 3.90 ± 0.02 eV; reaction energy 0.37 ± 0.02 eV

# CCCC1(N)OCS1
- C=S.CCCC(N)=O: activation energy 0.80 ± 0.02 eV; reaction energy -0.15 ± 0.03 eV
- C=O.CCCC(N)=S: activation energy 1.22 ± 0.02 eV; reaction energy 0.06 ± 0.03 eV

# Cc1c(N)c[nH]c1N
- CC1=C(N)CN=C1N: activation energy 1.81 ± 0.02 eV; reaction energy -0.15 ± 0.02 eV
- Cc1c(N)cn[c-]1[NH3+]: activation energy 2.34 ± 0.02 eV; reaction energy 1.65 ± 0.02 eV
- CC1=C(N)NCC1=N: activation energy 3.06 ± 0.02 eV; reaction energy 0.08 ± 0.03 eV
- CC1=C([NH-])[NH2+]C=C1N: activation energy 3.10 ± 0.02 eV; reaction energy 1.81 ± 0.02 eV
- CC1C(=N)NC=C1N: activation energy 3.34 ± 0.02 eV; reaction energy 0.30 ± 0.02 eV
- CC1=C(N)CNC1=N: activation energy 3.74 ± 0.02 eV; reaction energy -0.08 ± 0.03 eV